Calculated reactions, lowest barriers found (gas phase, electronic energies; relative to separate molecules; products apart, ions in contact; closed-shell steps only; machine-learned potential, ±0.6 kcal/mol)

**CCC(=N)NC(C)C**
* CC/C(N)=N\C(C)C, Ea = 46 kcal/mol, ΔE = 2 kcal/mol  ([1,3] hydrogen shift)
* C=CC.CCC(=N)N, Ea = 57 kcal/mol, ΔE = 22 kcal/mol  (loss of propene)
* C/C=C(/N)NC(C)C, Ea = 64 kcal/mol, ΔE = 11 kcal/mol  ([1,3] hydrogen shift)
* C/C=C(/[NH-])[NH2+]C(C)C, Ea = 78 kcal/mol, ΔE = 51 kcal/mol  ([1,3] hydrogen shift)
* CC.CC(C)N=C=N, Ea = 96 kcal/mol, ΔE = 22 kcal/mol  (loss of ethane)
* C.C/C=N/C(=N)CC, Ea = 104 kcal/mol, ΔE = 21 kcal/mol  (loss of methane)
* CC.CC(C)NC#N, Ea = 106 kcal/mol, ΔE = 18 kcal/mol  (loss of ethane)


**COC([O-])CCl**
* COC1CO1.[Cl-], Ea = 10 kcal/mol, ΔE = -7 kcal/mol  (loss of chloride)
* COCC=O.[Cl-], Ea = 13 kcal/mol, ΔE = -22 kcal/mol  (loss of chloride)
* CO.[O-]/C=C/Cl, Ea = 20 kcal/mol, ΔE = 2 kcal/mol  (loss of methanol)
* COC(O)[CH-]Cl, Ea = 41 kcal/mol, ΔE = 27 kcal/mol  ([1,3] hydrogen shift)
* COC(C)=O.[Cl-], Ea = 42 kcal/mol, ΔE = -48 kcal/mol  (loss of chloride)
* O=CCCl.[CH2-]O, Ea = 76 kcal/mol, ΔE = 60 kcal/mol


**BC(=C)NCO.N=CPN**
* BC(=C)N(CO)[PH2](N)C=N, Ea = 52 kcal/mol, ΔE = 14 kcal/mol  (addition)


**CC#CC(O)=S.O=CC1CC1=O**
* C=C=C(C(O)=S)[C@@H](O)[C@@H]1CC1=O, Ea = 38 kcal/mol, ΔE = -14 kcal/mol  (addition)
* CC1=C=C(O)SO[C@@H]1[C@H]1CC1=O, Ea = 38 kcal/mol, ΔE = 15 kcal/mol  ([4+2] cycloaddition)
* CC(=C=C(O)S)C(C=O)C=C=O, Ea = 43 kcal/mol, ΔE = -24 kcal/mol


**CC1(C)C(=O)CCC1(N)O**
* CC1(C)C(=O)CCC1=O.N, Ea = 41 kcal/mol, ΔE = 9 kcal/mol  (loss of ammonia)
* CC(C)=C(O)CCC(=N)O, Ea = 45 kcal/mol, ΔE = 14 kcal/mol
* CC1(C)C(=N)CCC1=O.O, Ea = 54 kcal/mol, ΔE = 13 kcal/mol  (loss of water)
* CC1(C)C(=O)CC=C1O.N, Ea = 74 kcal/mol, ΔE = 17 kcal/mol  (loss of ammonia)
* CCC(=O)C(C)(C)C(N)=O, Ea = 74 kcal/mol, ΔE = -8 kcal/mol
* CC1(C)C(O)=CCC1(N)O, Ea = 76 kcal/mol, ΔE = 12 kcal/mol  ([1,3] hydrogen shift)
* CC(C)C(N)(O)CC=C=O, Ea = 85 kcal/mol, ΔE = 24 kcal/mol
* CCC(=O)C(C)(C)C(=N)O, Ea = 95 kcal/mol, ΔE = 7 kcal/mol


**CO[C@@H](C)[C@](C)(CO)[C@H](C)O**
* C.CO[C@@H](C)[C@@](C)(C=O)CO, Ea = 93 kcal/mol, ΔE = 11 kcal/mol  (loss of methane)
* CC=O.CO[C@@H](C)[C@H](C)CO, Ea = 94 kcal/mol, ΔE = 15 kcal/mol  (loss of acetaldehyde)
* C=O.CO[C@@H](C)[C@@H](C)[C@H](C)O, Ea = 96 kcal/mol, ΔE = 18 kcal/mol  (loss of formaldehyde)